Loss of hydrogen sulfide: 6 computed examples (gas phase, electronic energies; products apart; closed-shell steps only; machine-learned potential)

(barrier, reaction energy; kcal/mol)
- CNC(S)(S)N(C)OC(=O)O → C/N=C(\S)N(C)OC(=O)O.S: 34.0 ± 0.8, 8.3 ± 0.8
- C/C(=C/N(O)S)CCF → CC(/C=N/O)=C\CF.S: 31.5 ± 2.1, -6.3 ± 0.6
- NCC(O)(S)N=O → NCC(=O)N=O.S: 54.8 ± 0.5, 17.4 ± 2.1
- C[C@](F)(S)[C@H]1CNC1=N → C=C(F)C1CNC1=N.S: 69.8 ± 0.7, 23.7 ± 0.6
- C=C[C@](S)(CC)[Si@@H](N)CN → C=C=C(CC)[SiH](N)CN.S: 71.7 ± 0.8, 27.5 ± 0.7
- CNC(S)(S)N(C)OC(=O)O → CNC(=S)N(C)OC(=O)O.S: 32.6 ± 0.8, -5.9 ± 0.8